Calculated reaction energies (electronic energies, gas phase; reactants and products apart)

product, reaction energy (kcal/mol)

Reactions of CCCC(C)(N)C#COC
C=CC.COC=C=C(C)N	11 ± 1
C#COC.CCCC(C)=N	18 ± 1

Reactions of C=C(F)/C(N)=C(\C)CS
C=C(F)C(=N)C(C)CS	-3 ± 1

Reactions of CC(=N\N)/C(=C\O)N=O
C/C(NN)=C(/C=O)N=O	-2 ± 1

Reactions of NC(=O)N1CCC1N=O
N/C([O-])=N/CCC=[N+]=O	36 ± 2
N=C(O)N1CCC1N=O	17 ± 1
N=C([O-])[NH+]1CCC1N=O	31 ± 1
C=C.NC(=O)/N=C/N=O	26 ± 2
NC1=NC(N=O)CCO1	-1 ± 1

Reactions of C#C/C(C)=N\N(C)C
C=C=C(C)[N-][N+](=C)C	14 ± 1
CC=C=C(C)/N=N/C	-9 ± 1

Reactions of FC1(S)CS1.O=C(Br)C#CF
O[C@@](Br)(C#CF)S[C@]1(F)CS1	-5 ± 1

Reactions of CC1=CNNC(C)=C1
CC(=N)/C=C(/C)C=N	-14 ± 1
CC1=C[N-][NH+]=C(C)C1	5 ± 1
CC1=CC(C)=NNC1	-10 ± 1
CC1=CC(C)NN=C1	-8 ± 1

Reactions of C=NC#COC.FC1=CNCN1
COC#CNCC1NCN=C1F	-38 ± 1
COC1=C=NC[C@@]2(F)NCN[C@@H]12	-45 ± 1